Isomers, calculated energies in kcal/mol (gas phase, no zero-point energy; best shapes found; machine-learned potential)

CC(F)NC#N < N=CCC(=N)F < N=C1CC(F)N1 < NC1=NC(F)C1 < NC1=CC(F)N1 < [NH-]C1=CC(F)[NH2+]1
0.0, 5.4 ± 0.4, 8.6 ± 0.4, 10.2 ± 0.4, 24.4 ± 0.4, 49.7 ± 0.4

C=CCC(=O)/C=C/C < C/C=C/C1C=CCO1 < CC[C@@H]1[C@@H]2C=CO[C@@H]21 < C=C/C=C\C=C/CO < C=C[C@@H]1[C@@H]2CCO[C@H]12 < C[C@@H]1[C@@H]2CO[C@H]3[C@@H]2[C@@H]13 < C=C/C=C\OCC=C < CC=C=C/C=C\CO
0.0, 7.5 ± 0.3, 12.7 ± 0.3, 13.5 ± 0.3, 19.0 ± 0.3, 21.8 ± 0.3, 22.9 ± 0.3, 27.8 ± 0.3

C/N=C/CC/C(C)=C\O < C=N[C@H](CC)[C@@H](C)C=O < C=N[C@@H]1CC[C@@]1(C)CO < C=C(CO)CC/C=N\C
0.0, 0.8 ± 0.6, 14.3 ± 0.6, 15.3 ± 0.6

COCC(=O)/C=N\C=N < C=C1C=NC(OC)NO1 < COCC1=CN=CNO1
0.0, 26.8 ± 0.6, 31.6 ± 0.6

C=C(CO)C(=O)/C(F)=N/OC < CO/N=C(\F)C(=O)C1(C)CO1 < CO/N=C(\F)C(O)=C1COC1
0.0, 10.4 ± 0.8, 20.5 ± 0.8

CC(C)(C)C1=CC(=O)NC1 < CC1(C)CC(=O)C=C1CN < CC(=C=O)C(CN)=C(C)C < CC(C)(C)C1=C(C=O)NC1 < CC(C)(C)C(=C=C=O)CN
0.0, 12.2 ± 0.7, 40.7 ± 0.7, 49.7 ± 0.7, 50.4 ± 0.7